Calculated reaction energies (gas phase, electronic energies; reactants and products apart)

reaction, reaction energy (kJ/mol)
C/C(S)=C/P.NOC#CSBr >> C/C(=C/P)SC([C]SBr)ON  -107 ± 3
C/C(S)=C/P.NOC#CSBr >> C/C(S)=C/PC([C]SBr)ON  -133 ± 3
C=C[C@](N)(C(C)=C=S)[C@H](C)F >> CC#CSC/C=C(\N)C(C)F  20 ± 3
C=C[C@](O)(F)[C@@H](C)CC >> C=CC(=O)C(C)CC.F  29 ± 3
C=C[C@](O)(F)[C@@H](C)CC >> C=C/C(O)=C(/C)CC.F  66 ± 3
C=C[C@](O)(F)[C@@H](C)CC >> C=C=C(O)C(C)CC.F  133 ± 3
C=C[C@](O)(F)[C@@H](C)CC >> C/C=C(/O)F.C=CCC  120 ± 3
C=C[C@](O)(F)[C@@H](C)CC >> CC[C@H](C)[C@]1(F)O[C@H]1C  41 ± 3
C=C[C@](O)(F)[C@@H](C)CC >> C=CC(=O)F.CCCC  21 ± 3
O=C[C@]1(Cl)NC[C@@H]1Cl >> Cl.O=CC1=NCC1Cl  73 ± 2
O=C[C@]1(Cl)NC[C@@H]1Cl >> Cl.O=CC1=C(Cl)CN1  96 ± 2
O=C[C@]1(Cl)NC[C@@H]1Cl >> Cl.O=C=C1NCC1Cl  129 ± 2
O=C[C@]1(Cl)NC[C@@H]1Cl >> O/C=C(/Cl)N/C=C/Cl  18 ± 2
O=C[C@]1(Cl)NC[C@@H]1Cl >> Cl.O=CC1(Cl)C=CN1  102 ± 2
O=N[SiH](N=O)[C@H]1CN[C@H]1O >> NCC(C=O)[SiH](N=O)N=O  -38 ± 9
CC#C/N=C/PN >> CC#CN/C=P/N  12 ± 2
CC#C/N=C/PN >> C=C=C=NCPN  40 ± 2